Lowest calculated barriers found (electronic energies, gas phase; reactants and products apart)

{"reactant": "C1C[C@H]2C[C@H]2P1.NOc1ccco1", "reactions_kcal_mol": [{"product": "NO[C@]1(P2CC[C@H]3C[C@H]32)C=CCO1", "reaction_energy": -17.5, "barrier": 39.4, "error": 0.9, "type": "addition"}, {"product": "NO[C@@]1(P2CC[C@H]3C[C@H]32)CC=CO1", "reaction_energy": -19.0, "barrier": 43.0, "error": 0.9, "type": "addition"}, {"product": "NO[C@@]1([C@@]23CCP[C@@H]2C3)C=CCO1", "reaction_energy": -18.6, "barrier": 59.1, "error": 0.9, "type": "addition"}]}

* * *

{"reactant": "CSC(C)=C=C1CO1", "reactions_kcal_mol": [{"product": "CS/C(C)=C1/CC1=O", "reaction_energy": -21.4, "barrier": 34.8, "error": 2.1, "type": "[1,3] shift of a group"}, {"product": "C=S.CC#CC1CO1", "reaction_energy": 20.8, "barrier": 41.7, "error": 0.6}, {"product": "C=C(C#CCO)SC", "reaction_energy": -17.0, "barrier": 45.3, "error": 0.6}, {"product": "C=C(C#COC)SC", "reaction_energy": -1.2, "barrier": 68.8, "error": 0.6}, {"product": "CC(=S)/C(C)=C1\\CO1", "reaction_energy": -24.1, "barrier": 68.8, "error": 0.6, "type": "[1,3] shift of a group"}]}

* * *

{"reactant": "CCC=C=CC(C)(C)N", "reactions_kcal_mol": [{"product": "C#CCCC.CC(C)=N", "reaction_energy": 18.3, "barrier": 51.7, "error": 0.6}, {"product": "CC/C=C\\C1NC1(C)C", "reaction_energy": 0.1, "barrier": 59.0, "error": 2.1}, {"product": "CCC=C=[C-]C(C)(C)[NH3+]", "reaction_energy": 58.4, "barrier": 63.0, "error": 0.7, "type": "[1,3] hydrogen shift"}, {"product": "C=C=CCC.CC(C)=N", "reaction_energy": 17.8, "barrier": 72.0, "error": 0.7}, {"product": "C=C(C)C=C=CCC.N", "reaction_energy": 13.0, "barrier": 72.2, "error": 0.6, "type": "loss of ammonia"}, {"product": "CC/C=C(C)/C=C(\\C)N", "reaction_energy": -15.3, "barrier": 80.5, "error": 0.6, "type": "[1,3] shift of a group"}]}

* * *

{"reactant": "CC1(C(=C=O)C#N)CC1", "reactions_kcal_mol": [{"product": "CC1=C(C#N)C(=O)CC1", "reaction_energy": -37.0, "barrier": 44.0, "error": 0.7, "type": "[1,3] shift of a group"}, {"product": "CC1=CC1.N#CC#CO", "reaction_energy": 79.8, "barrier": 84.9, "error": 0.6}, {"product": "O=C=C1[C]NCC12CC2", "reaction_energy": 34.8, "barrier": 90.5, "error": 0.7}, {"product": "C[C@]12C[C@H]1C(=O)[C@@H]2C#N", "reaction_energy": -1.1, "barrier": 92.8, "error": 0.6}, {"product": "CC1=CC1.N#CC=C=O", "reaction_energy": 49.9, "barrier": 93.2, "error": 0.7}]}